Computed reactions and barriers (gas phase, electronic energies; relative to the pair in contact; from a machine-learned potential, ±0.9 kcal/mol)

COC(=O)/[CH:2]=[CH:1]/B(O)O.[O+]#C[CH3:3]>>COC(=O)[CH2:2][CH:1](B(O)O)[CH2:3]C#[O+]
broken C3–H4; formed C1–C3, C2–H4
barrier 40.1 kcal/mol, reaction energy -22.6 kcal/mol